Computed reactions, easiest found (gas phase, electronic energies; products apart; closed-shell steps only)

From CCC(Br)SC

| product | barrier (kJ/mol) | reaction energy (kJ/mol) | kind |
|---|---|---|---|
| Br.C/C=C\SC | 159 ± 2 | 84 ± 2 | loss of hydrogen bromide |
| Br.C/C=C/SC | 164 ± 2 | 80 ± 2 | loss of hydrogen bromide |
| CSC(C)CBr | 274 ± 2 | -1 ± 2 |  |
| CSCC(C)Br | 441 ± 2 | 0 ± 2 |  |

* * *

From Nc1ccc(C(Br)CCBr)cc1

| product | barrier (kJ/mol) | reaction energy (kJ/mol) | kind |
|---|---|---|---|
| NC1=CC(Br)/C(=C\CCBr)C=C1 | 155 ± 4 | 113 ± 4 | [1,3] shift of a group |
| C=CBr.NC1=CC/C(=C\Br)C=C1 | 339 ± 4 | 248 ± 4 |  |
| N=C1C=CC(C(Br)CCBr)=CC1 | 345 ± 4 | 117 ± 4 | [1,3] hydrogen shift |

* * *

From CS(=O)(=O)CCC(Br)C1CCC1

| product | barrier (kJ/mol) | reaction energy (kJ/mol) | kind |
|---|---|---|---|
| CS(=O)(O)=CCC(Br)C1CCC1 | 272 ± 4 | 190 ± 4 | [1,3] hydrogen shift |